[R]C=CN(C)C with hydroxylamine (addition): computed barriers against R (gas phase, no zero-point energy; relative to separate molecules; closed-shell steps only; lowest routes found)

R = 2-oxopropyl: CC(=O)C/C=C/N(C)C.NO → CC(=O)CC(CN(C)C)ON

barrier, reaction energy (kJ/mol)
R = aminomethyl, 221 ± 3, -58 ± 3
R = 2-oxopropyl, 224 ± 3, -59 ± 3
R = bromo, 238 ± 2, -65 ± 2
R = acetyl, 244 ± 9, -18 ± 3
R = chloromethyl, 247 ± 3, -45 ± 3
R = carboxymethyl, 253 ± 3, -57 ± 3
R = cyclopropyl, 258 ± 3, -47 ± 3